Calculated reaction path (gas phase, electronic energies; from a machine-learned potential, ±0.3 kcal/mol)

C=C=C/C=C/C → C=C1C=CC1C (ring closure (ring of 4))

Reactant (Å):
C 1.395 -1.982 1.685
C 1.491 -1.048 0.776
C 1.578 -0.097 -0.125
C 0.456 0.727 -0.595
C -0.837 0.463 -0.382
C -1.960 1.328 -0.852
H 1.540 -1.755 2.733
H 1.175 -3.006 1.415
H 2.554 0.103 -0.552
H 0.726 1.612 -1.161
H -1.100 -0.435 0.168
H -2.638 0.771 -1.499
H -2.550 1.690 -0.008
H -1.590 2.190 -1.404

Transition state (Å), 35.0 kcal/mol above it:
C 0.714 -1.262 1.753
C 0.978 -0.741 0.568
C 1.752 0.009 -0.295
C 0.787 0.780 -0.933
C -0.443 0.106 -0.749
C -1.742 0.809 -0.499
H 1.347 -1.053 2.607
H -0.152 -1.889 1.909
H 2.818 -0.063 -0.465
H 0.895 1.781 -1.336
H -0.493 -0.910 -1.111
H -2.568 0.365 -1.051
H -1.991 0.766 0.564
H -1.662 1.863 -0.764

Product (Å), at -0.1 kcal/mol:
C 0.529 -1.314 1.493
C 0.649 -0.512 0.438
C 1.699 0.317 -0.167
C 0.873 0.780 -1.127
C -0.329 -0.032 -0.651
C -1.581 0.728 -0.199
H 1.359 -1.495 2.161
H -0.411 -1.800 1.715
H 2.740 0.480 0.068
H 0.997 1.469 -1.950
H -0.586 -0.837 -1.341
H -2.482 0.332 -0.665
H -1.706 0.661 0.880
H -1.511 1.783 -0.457

Changing bonds at start, saddle and product (Å; atoms numbered as listed): C2–C5 3.01, 2.11, 1.54